Calculated relative energies of isomers, kcal/mol (gas phase, no zero-point energy; best shapes found)

isomer,energy
C[Si@@H]1C[C@H](CCl)CN(S)C1,0.0
C[Si@H]1CN(S)[C@@](C)(CCl)C1,0.0
C/C(=C\Cl)C[SiH](C)CNS,13.2 ± 0.7
C[SiH2]CC(C)(CCl)N1CS1,24.5 ± 0.7

isomer,energy
CC(=O)/C=C/CON=O,0.0
CC(=O)[C@H]1C[C@@H]1[N+](=O)[O-],1.2 ± 0.6
CC(=O)C1CC=[N+]([O-])O1,2.1 ± 0.6
CC(=O)C1C=[N+]([O-])OC1,4.6 ± 0.6
CC(=O)[C@H]1C[C@@H]1ON=O,5.0 ± 0.6
CC(=O)C1C/C1=[N+](/[O-])O,32.5 ± 0.6
CC(=O)C1C/C1=[N+](\[O-])O,32.9 ± 0.6
C=C([O-])[C@H]1C[C@@H]1[N+](=O)O,58.2 ± 2.1

isomer,energy
C=CC(Br)P(C)C,0.0
CP(C)[C@H]1C[C@@H]1Br,6.8 ± 0.5
C=P(C)=CCCBr,33.7 ± 0.5

isomer,energy
CO[C@H]1C[C@H](N)C(=O)O1,0.0
COC(=O)CC(N)C=O,3.5 ± 0.6
COC(=O)C/C(N)=C\O,10.8 ± 0.6
COC1(O)CC(N)=CO1,20.0 ± 0.6
COC(=O)C[C@H]1N[C@@H]1O,22.7 ± 0.6
CO/C(O)=C/C(N)C=O,24.9 ± 0.6
CO/C(O)=C\C(N)C=O,32.2 ± 0.6